Calculated reactions, lowest barriers found (gas phase, no zero-point energy; products apart)

Reactant: O=C1COC/C1=[NH+]/S[O-]
Product: O=C1COCC12NS2=O
Barrier: 19.1 ± 2.1 kcal/mol
Reaction energy: -1.7 ± 0.7 kcal/mol

Reactant: O=C1COC/C1=[NH+]/S[O-]
Product: O=C1COC/C1=N/SO
Barrier: 25.7 ± 0.6 kcal/mol
Reaction energy: -11.0 ± 0.6 kcal/mol

Reactant: O=C1COC/C1=[NH+]/S[O-]
Product: C1OC[C@]23NSO[C@]12O3
Barrier: 32.5 ± 0.7 kcal/mol
Reaction energy: 16.9 ± 0.7 kcal/mol


Reactant: CS[C@](C)(F)[C@@]12CON1C2
Product: C=O.CSC(C)(F)C1=NC1
Barrier: 35.4 ± 2.1 kcal/mol
Reaction energy: -12.6 ± 0.7 kcal/mol


Reactant: CC1CCC=C1ON=S
Product: C[C@H]1CC[C@H](N=S)C1=O
Barrier: 16.6 ± 2.2 kcal/mol
Reaction energy: -35.4 ± 2.1 kcal/mol

Reactant: CC1CCC=C1ON=S
Product: C.S=NOC1=CCC=C1
Barrier: 80.0 ± 0.6 kcal/mol
Reaction energy: 17.7 ± 0.6 kcal/mol